Computed reactions, easiest found (gas phase, electronic energies; relative to separate molecules; products apart, ions in contact; closed-shell steps only)

Reactions of C[C@H]1NCN[C@H](S)O1

| product | barrier (kJ/mol) | reaction energy (kJ/mol) | kind |
|---|---|---|---|
| C[C@H]1NC[NH2+][C@H]([S-])O1 | 152 ± 2 | 76 ± 2 | [1,3] hydrogen shift |
| CC(O)NCNC=S | 153 ± 2 | -14 ± 2 |  |
| CC(O)NC/N=C/S | 251 ± 2 | 40 ± 2 |  |

Reactions of C/C(=N/C#N)C1CC1

| product | barrier (kJ/mol) | reaction energy (kJ/mol) | kind |
|---|---|---|---|
| CC1=CCCN=C=N1 | 232 ± 9 | 45 ± 2 | [1,5] shift of a group |
| CC(N=C=N)=C1CC1 | 278 ± 2 | 92 ± 2 | [1,5] hydrogen shift |
| C=C(NC#N)C1CC1 | 284 ± 2 | 33 ± 2 | [1,3] hydrogen shift |
| CC1=NC(=N)[C@H]2C[C@@H]12 | 355 ± 3 | -41 ± 2 |  |

Reactions of CCC1CP(NC=O)O1

| product | barrier (kJ/mol) | reaction energy (kJ/mol) | kind |
|---|---|---|---|
| C=CCC.O=CNP=O | 135 ± 3 | 27 ± 3 | retro-[2+2] cycloaddition |
| CCC(O)C/P=N/C=O | 180 ± 3 | 100 ± 3 |  |
| CCC1CP(/N=C/O)O1 | 185 ± 3 | 39 ± 3 | [1,3] hydrogen shift |
| C=PNC=O.CCC=O | 264 ± 3 | 127 ± 3 | retro-[2+2] cycloaddition |

Reactions of ONCC(Br)OBr

| product | barrier (kJ/mol) | reaction energy (kJ/mol) | kind |
|---|---|---|---|
| BrBr.O=CCNO | 169 ± 9 | -46 ± 2 |  |
| Br.ON/C=C/OBr | 216 ± 2 | 96 ± 2 | loss of hydrogen bromide |
| N=CC(Br)OBr.O | 263 ± 2 | -83 ± 2 | loss of water |

Reactions of CN1OC(=O)N=C(Cl)CC1O

| product | barrier (kJ/mol) | reaction energy (kJ/mol) | kind |
|---|---|---|---|
| C=NC(O)C/C(Cl)=N\C(=O)O | 176 ± 3 | -132 ± 3 |  |
| CNOC(=O)/N=C(/Cl)CC=O | 185 ± 3 | 29 ± 3 |  |
| C/[N+]([O-])=C/O.C=C(Cl)N=C=O | 210 ± 3 | 98 ± 3 | retro-[4+3] cycloaddition |
| CN(O)C(O)/C=C(/Cl)N=C=O | 222 ± 3 | 44 ± 3 |  |
| C/N=C(\O)C/C(Cl)=N\C(=O)O | 225 ± 3 | -172 ± 3 |  |
| C/N=C(/O)C/C(Cl)=N\C(=O)O | 237 ± 3 | -170 ± 3 |  |
| CN1O[C@]2(O)N=C(Cl)C[C@H]1O2 | 251 ± 3 | 7 ± 3 |  |
| CNC(=O)C/C(Cl)=N\C(=O)O | 251 ± 3 | -243 ± 3 |  |
| CN1OC(O)=NC(Cl)=CC1O | 331 ± 3 | 55 ± 3 | [1,5] hydrogen shift |

Reactions of C=C(CC)C(O)O

| product | barrier (kJ/mol) | reaction energy (kJ/mol) | kind |
|---|---|---|---|
| C=C(C=O)CC.O | 191 ± 1 | 23 ± 1 | loss of water |
| CC[C@]1(C)O[C@@H]1O | 274 ± 1 | 37 ± 1 |  |
| CCC(C)C(=O)O | 275 ± 1 | -122 ± 1 |  |
| CC/C(=C\O)CO | 284 ± 1 | 22 ± 1 | [1,3] shift of a group |
| CC[C@]1(O)C[C@@H]1O | 307 ± 1 | 61 ± 1 |  |

Reactions of CC(C)(Cl)CCl

| product | barrier (kJ/mol) | reaction energy (kJ/mol) | kind |
|---|---|---|---|
| C=C(C)CCl.Cl | 225 ± 2 | 90 ± 2 | loss of hydrogen chloride |
| CC(C)=CCl.Cl | 233 ± 2 | 82 ± 2 | loss of hydrogen chloride |
| CC(CCl)CCl | 306 ± 2 | 14 ± 2 |  |
| CC(C)C(Cl)Cl | 314 ± 2 | 21 ± 2 |  |
| CCC(C)(Cl)Cl | 329 ± 2 | 11 ± 2 |  |

Reactions of FC1CO1.[CH2-][S+](C)C

| product | barrier (kJ/mol) | reaction energy (kJ/mol) | kind |
|---|---|---|---|
| C[S+](C)CCC=O.[F-] | 58 ± 2 | -212 ± 2 |  |
| C[S+](C)CCC([O-])F | 129 ± 3 | -184 ± 2 |  |

Reactions of CC(=C=O)C1=C=COCS1

| product | barrier (kJ/mol) | reaction energy (kJ/mol) | kind |
|---|---|---|---|
| CC(=C=O)[C@]12C=CO[C@H]1S2 | 262 ± 3 | -129 ± 3 |  |

Reactions of CB(N)C(=O)/C(C)=C/Cl

| product | barrier (kJ/mol) | reaction energy (kJ/mol) | kind |
|---|---|---|---|
| CB1NC1(O)/C(C)=C/Cl | 243 ± 3 | 166 ± 3 |  |
| CB(N)C(Cl)C(C)=C=O | 255 ± 3 | 5 ± 3 | [1,3] shift of a group |
| CB1N[C@H](Cl)[C@@H](C)C1=O | 380 ± 3 | -38 ± 3 |  |
| C/C(C=O)=C\Cl.CB=N | 447 ± 3 | 128 ± 3 |  |

Reactions of C=C1CP2NC12.CSCC(=O)S

| product | barrier (kJ/mol) | reaction energy (kJ/mol) | kind |
|---|---|---|---|
| CSC[C@](O)(S)CC1=CP2N[C@@H]12 | 179 ± 4 | 11 ± 4 | addition |

Reactions of CC(C)OC(CS)ON

| product | barrier (kJ/mol) | reaction energy (kJ/mol) | kind |
|---|---|---|---|
| C=CC.NOC(O)CS | 288 ± 3 | 76 ± 3 | loss of propene |
| CC(C)OCC(S)ON | 319 ± 3 | 30 ± 3 |  |